Ring closure (ring of 5), calculated reaction energy and barrier (electronic energies, gas phase)

(reaction energy, barrier; eV)
CC[C@@H]1C=C(Cl)C(=S)[C@H](N)C1>>CC[C@H]1C[C@H]2[NH2+][C@@H]1C(Cl)=C2[S-]  1.18 ± 0.04  1.61 ± 0.03
CC(=S)C(=C=O)NC=N>>CC(=S)c1[nH]c[nH+]c1[O-]  -1.42 ± 0.03  0.53 ± 0.03
CCN(N)C(C=C=O)N=S>>CCN(N)C1C=C([O-])[S+]=N1  0.00 ± 0.09  0.17 ± 0.03
C=NNC(=C)OC>>COC1=[NH+][N-]CC1  0.48 ± 0.02  1.64 ± 0.02